Loss of water, calculated (gas phase, no zero-point energy; closed-shell steps only; machine-learned potential)

(barrier; kcal/mol)
CC(CCO)N=C=NCCO → C=CC(C)N=C=NCCO.O: 76.9 ± 0.8
C/C(C[SiH3])=C(\F)NCO → C=N/C(F)=C(/C)C[SiH3].O: 59.3 ± 0.6
NPC(O)(O)C=O → NPC(=O)C=O.O: 45.5 ± 0.5
O/C=C\C(O)Cl → O.O=C/C=C\Cl: 39.9 ± 0.4
CC/C=C(/O)CNC → CCC=C=CNC.O: 85.2 ± 0.6
CCC(C)/C(CO)=C(/C)F → C=C(F)C(=C)C(C)CC.O: 70.8 ± 0.8
CCONC(C)(O)CSC=O → CCO/N=C(\C)CSC=O.O: 56.9 ± 0.8
CCCC(CO)OC=C=N → C=C(CCC)OC=C=N.O: 77.9 ± 0.7
NC1(O)C=NCC1 → NC1=CCN=C1.O: 56.6 ± 0.5
C[Si](C)(C)COC(=O)O → C[Si]1(C)COC(=O)C1.O: 89.4 ± 0.6
O=C(O)OCCCO → C=CCOC(=O)O.O: 66.5 ± 0.3
CO[C@H](B(N)O)[C@](C)(O)F → C=C(F)C(OC)B(N)O.O: 76.5 ± 0.7
NC1(O)C=NCC1 → NC1=CN=CC1.O: 57.4 ± 0.5
CCC(O)(F)CO → CC/C(F)=C/O.O: 85.0 ± 0.5
OCSCN(O)CO → O.O/C=N/CSCO: 65.2 ± 0.6